Loss of methanethiol: 5 computed examples (electronic energies, gas phase; products apart; closed-shell steps only; from a machine-learned potential)

reaction energy, barrier in eV
CCC(N=C(C)C)SC → C=C(C)/N=C/CC.CS: 0.96 ± 0.03, 2.06 ± 0.03
C=CC(N)(C#N)SC → C=CC(=N)C#N.CS: 0.67 ± 0.02, 2.07 ± 0.09
CSC(C)(Cl)CN(N)S → C=C(Cl)CN(N)S.CS: 1.03 ± 0.03, 3.14 ± 0.09
CCNC(N)CSC → C=C(N)NCC.CS: 0.61 ± 0.02, 3.22 ± 0.03
CSCCCC(C)(C)C → C=CCC(C)(C)C.CS: 0.98 ± 0.03, 3.27 ± 0.03